Loss of hydrogen fluoride: 10 computed examples (gas phase, no zero-point energy; products apart; closed-shell steps only; ±0.6 kcal/mol)

barrier, reaction energy in kcal/mol
C/C(=C/N)C(N)(F)CF → C/C(C=N)=C(\N)CF.F: 21.8, 13.7
C[C@H](C[C@H](N)P)NCF → C=N[C@H](C)C[C@H](N)P.F: 34.6, 14.6
BO/C(O)=C(/C)CF → BOC(=O)C(=C)C.F: 51.9, -10.4
C=NC(C)(F)Cl → C=NC(=C)Cl.F: 54.0, 16.1
C/C(=C/N)C(N)(F)CF → C[C@]1(C=N)C[C@]1(N)F.F: 58.4, 23.8
FC1(S)CNC1 → F.SC1=CNC1: 61.6, 15.4
CN1CC(F)OC(=O)C1=O → Cn1ccoc(=O)c1=O.F: 62.5, 11.7
CC(=C=C=CF)C(Cl)CF → C=C(Cl)C(C)=C=C=CF.F: 65.4, 8.4
COC[C@]1(F)C[C@]1(C)S → COCC1=CC1(C)S.F: 76.5, 34.9
CN(/C(F)=C/Cl)C1(F)CCC1 → CN1/C(=C/Cl)[C@@H]2C[C@@]1(F)C2.F: 87.8, 7.3